[R]CC#N with acetaldehyde enolate (hydrogen transfer between molecules): calculated barriers against R (electronic energies, gas phase; relative to the pair in contact; products in contact; lowest routes found; from a machine-learned potential, ±0.6 kcal/mol)

R = trimethylsilyl: C=C[O-].C[Si](C)(C)CC#N → CC=O.C[Si](C)(C)[CH-]C#N

R,barrier / kcal/mol,reaction energy / kcal/mol
methylsulfonyl,11,-9
ethynyl,13,-8
difluoromethyl,14,-3
bromo,16,3
isopropenyl,18,-1
fluoromethyl,19,3
trimethylsilyl,19,3